Easiest calculated reactions found for COC(=O)C#N, by partner (gas phase, electronic energies; relative to separate molecules; closed-shell steps only; ±3 kJ/mol)

| partner | products | barrier (kJ/mol) | reaction energy (kJ/mol) |
|---|---|---|---|
| methylborane | CB/N=C\C(=O)OC | 30 | -194 |
| furan | COC(=O)C1=N[C@@H]2C=C[C@H]1O2 | 118 | 34 |
| phenol | COC(=O)C(=N)C1C=CC=CC1=O | 120 | 15 |
| boron trifluoride | COC(=O)/C(F)=N/B(F)F | 157 | 48 |
| ethanol | CCOC(O)(C#N)OC | 158 | -13 |
| hydrogen sulfide | COC(O)(S)C#N | 174 | 17 |
| silane | COC(C#N)O[SiH3] | 178 | -108 |
| phosphine | COC(=O)C(=N)P | 215 | -61 |
| N,N-dimethylvinylamine | COC1=C=NCC(N(C)C)O1 | 236 | 204 |
| trimethylamine | COC(C#N)(OC)N(C)C | 259 | 4 |